Lowest calculated barriers found (gas phase, electronic energies; products apart)

Reactant: C/C(CO)=N\SC=C=C=S
Product: C=C(CO)[N-]/[S+]=C\C=C=S
Reaction energy: +65 ± 3 kJ/mol
Barrier: 149 ± 3 kJ/mol

Reactant: C/C(CO)=N\SC=C=C=S
Product: C/C(CO)=N/SC#CC=S
Reaction energy: +49 ± 3 kJ/mol
Barrier: 244 ± 10 kJ/mol

Reactant: C/C(CO)=N\SC=C=C=S
Product: C/C(=C\O)NSC=C=C=S
Reaction energy: +33 ± 3 kJ/mol
Barrier: 278 ± 3 kJ/mol


Reactant: C=C(C)C(C)(C)C(F)C(=O)Br
Product: C=C1C[C@@](O)(Br)[C@H](F)C1(C)C
Reaction energy: -26 ± 3 kJ/mol
Barrier: 190 ± 3 kJ/mol

Reactant: C=C(C)C(C)(C)C(F)C(=O)Br
Product: Br.C=C(C)C(C)(C)C(F)=C=O
Reaction energy: +164 ± 3 kJ/mol
Barrier: 207 ± 3 kJ/mol

Reactant: C=C(C)C(C)(C)C(F)C(=O)Br
Product: C=C(C)C(=C)C.O/C(Br)=C/F
Reaction energy: +177 ± 3 kJ/mol
Barrier: 244 ± 3 kJ/mol

Reactant: C=C(C)C(C)(C)C(F)C(=O)Br
Product: C=C1CO[C@@H](Br)[C@H](F)C1(C)C
Reaction energy: +15 ± 3 kJ/mol
Barrier: 269 ± 3 kJ/mol

Reactant: C=C(C)C(C)(C)C(F)C(=O)Br
Product: C=C1CO[C@@H](Br)[C@@H](F)C1(C)C
Reaction energy: +25 ± 3 kJ/mol
Barrier: 286 ± 3 kJ/mol

Reactant: C=C(C)C(C)(C)C(F)C(=O)Br
Product: C=C(C)C(C)(C)/C(F)=C(\O)Br
Reaction energy: +86 ± 3 kJ/mol
Barrier: 331 ± 3 kJ/mol

Reactant: C=C(C)C(C)(C)C(F)C(=O)Br
Product: C=C(C)[C@@H](C)C[C@@H](F)C(=O)Br
Reaction energy: -11 ± 3 kJ/mol
Barrier: 435 ± 3 kJ/mol